Calculated relative energies of isomers, kcal/mol (gas phase, no zero-point energy; best shapes found; machine-learned potential, ±0.7 kcal/mol)

isomer,energy
CC(=O)C(C)(CN)C(=N)O,0.0
C/C(OCN)=C(/C)C(=N)O,16.6
C=C(OCN)/C(C)=C(\N)O,22.5
CC1=C(O)NC1(C)OCN,37.7